Computed reactions, easiest found (gas phase, electronic energies; closed-shell steps only)

N#CN=C=C=C[SiH3]
  N#CN[C]C1=C[SiH2]1   Ea = 56 ± 1 kcal/mol, ΔE = 25 ± 1 kcal/mol
  N#C/N=C/C1=C[SiH2]1   Ea = 56 ± 1 kcal/mol, ΔE = -11 ± 1 kcal/mol
  [C-]#[N+]/C(C#N)=C\[SiH3]   Ea = 81 ± 2 kcal/mol, ΔE = -23 ± 1 kcal/mol

* * *

C[C@@H]1C[C@@H](O)NO[C@@H]1N
  C[C@@H](C=N)C[C@@H](O)[NH2+][O-]   Ea = 43 ± 1 kcal/mol, ΔE = 28 ± 1 kcal/mol

* * *

N#CC/N=C\C=C/c1ccccc1
  N#C/C=N\[C@@H]1C[C@@H]1c1ccccc1   Ea = 51 ± 2 kcal/mol, ΔE = 8 ± 1 kcal/mol